Isomers by computed energy, kcal/mol (electronic energies, gas phase; best shapes found; ±0.7 kcal/mol)

S=C1COC=CCO1 < C=C=CSC(=O)CO < C#CCOC(=S)CO < C#CCOC1(S)CO1
0, 4, 18, 44

CC#CC1COCNC1=O < CC#CC1COCN=C1O < CC#CC1=C(O)NCOC1 < CC=C=CCOCN=C=O < C=NC(=O)C(C#CC)CO < CC#CC(=C=O)COCN
0, 7, 10, 12, 18, 30